Loss of ethylene: 6 computed examples (gas phase, no zero-point energy; products apart; closed-shell steps only; from a machine-learned potential, ±3 kJ/mol)

reaction energy in kJ/mol
CCOC#CC#CONC>>C=C.CNOC#CC=C=O  -34
CCC(C)(C)/N=C/C=N>>C=C.CC(C)=NCC=N  110
B/C=C/C(C)(Cl)CC>>BC/C=C(\C)Cl.C=C  135
CCN1C(C)=CCC1Br>>C=C.CC1=NC(Br)CC1  83
CCOCC(CC)C(=O)F>>C=C.CCOC/C=C(/O)F  219
C=CCCS(=O)(=O)O>>C=C.C=CS(=O)(=O)O  123